Lowest calculated barriers found (electronic energies, gas phase; products apart; closed-shell steps only; from a machine-learned potential, ±4 kJ/mol)

product, barrier, reaction energy (kJ/mol)

From N#Cc1ccc(/N=C/C=C\CO)cc1
C=C/C=N/c1ccc(C#N)cc1.C=O	404	84  (loss of formaldehyde)